Computed reactions, easiest found (electronic energies, gas phase; reactants and products apart; closed-shell steps only; machine-learned potential)

**C=C(C)C(CF)CS**
  CC1(C)SCC1CF   energy change -20 ± 2 kJ/mol   activation energy 220 ± 9 kJ/mol
  C=C(C)C(=C)CS.F   energy change +38 ± 2 kJ/mol   activation energy 267 ± 2 kJ/mol  (loss of hydrogen fluoride)
  C=C(C)C(S)CCF   energy change +2 ± 2 kJ/mol   activation energy 394 ± 3 kJ/mol

---

**C[C@H](O)[C@H](CBr)S[C@@H](C)P**
  Br.C=C(S[C@@H](C)P)[C@H](C)O   energy change +84 ± 3 kJ/mol   activation energy 248 ± 3 kJ/mol  (loss of hydrogen bromide)
  C/C=C(\CBr)SC(C)P.O   energy change +51 ± 3 kJ/mol   activation energy 278 ± 3 kJ/mol  (loss of water)
  C=C[C@H](CBr)S[C@@H](C)P.O   energy change +63 ± 3 kJ/mol   activation energy 309 ± 3 kJ/mol  (loss of water)
  CC(O)/C=C/Br.CC(P)S   energy change +105 ± 3 kJ/mol   activation energy 328 ± 3 kJ/mol

---

**CPOC1CNPN1**
  CPNPNCC=O   energy change +25 ± 2 kJ/mol   activation energy 165 ± 2 kJ/mol
  CPOC(CN)N=P   energy change +121 ± 2 kJ/mol   activation energy 246 ± 2 kJ/mol
  C=P.OC1CNPN1   energy change +152 ± 2 kJ/mol   activation energy 262 ± 2 kJ/mol
  CPOC(N)CN=P   energy change +116 ± 2 kJ/mol   activation energy 264 ± 2 kJ/mol
  CPO/C=C\NPN   energy change +36 ± 2 kJ/mol   activation energy 373 ± 2 kJ/mol
  CNP/N=C/OPC   energy change +31 ± 2 kJ/mol   activation energy 424 ± 2 kJ/mol

---

**C=CN=C=O.CCOCN=S**
  C=C/N=C([O-])/[S+]=N\COCC   energy change +39 ± 9 kJ/mol   activation energy 60 ± 9 kJ/mol  (addition)
  C=C/N=C\OS/N=C/OCC   energy change -51 ± 9 kJ/mol   activation energy 173 ± 9 kJ/mol  (addition)

---

**C/N=C1\CP(O)C(P)O1**
  C/[NH+]=C1\CP([O-])C(P)O1   energy change +54 ± 3 kJ/mol   activation energy 122 ± 3 kJ/mol  ([1,5] hydrogen shift)
  CNC(=O)CP(O)C=P   energy change -58 ± 3 kJ/mol   activation energy 156 ± 3 kJ/mol
  C/N=C1\C[PH]2(O)PC2O1   energy change +133 ± 3 kJ/mol   activation energy 195 ± 3 kJ/mol
  C/N=C(/O)CP(O)C=P   energy change +7 ± 3 kJ/mol   activation energy 215 ± 3 kJ/mol
  C/N=C1\C=PC(P)O1.O   energy change +122 ± 3 kJ/mol   activation energy 242 ± 3 kJ/mol  (loss of water)
  C/N=C(\C)OC(P)P=O   energy change +95 ± 3 kJ/mol   activation energy 298 ± 3 kJ/mol

---

**CO[C@@]1(O)C[C@H]1O**
  COC(=O)C(C)O   energy change -171 ± 1 kJ/mol   activation energy 194 ± 1 kJ/mol
  C=C(O)C=O.CO   energy change -27 ± 1 kJ/mol   activation energy 208 ± 1 kJ/mol  (loss of methanol)
  CO.O=C1CC1O   energy change +115 ± 1 kJ/mol   activation energy 217 ± 1 kJ/mol  (loss of methanol)
  COC(=O)CCO   energy change -168 ± 1 kJ/mol   activation energy 232 ± 1 kJ/mol

---

**C=N[C@@H]1CC(=C)CO[C@@]1(C)Br**
  C=C1CC/N=C/C(C)(Br)OC1   energy change +57 ± 3 kJ/mol   activation energy 228 ± 3 kJ/mol  ([3,3] sigmatropic shift)
  C=C(C/C=N/C)COC(=C)Br   energy change +101 ± 3 kJ/mol   activation energy 267 ± 3 kJ/mol

---

**CC(C)C/N=C\CN**
  C=CC.C=NCCN   energy change +103 ± 2 kJ/mol   activation energy 247 ± 2 kJ/mol  (loss of propene)
  C=N/C=C/N.CCC   energy change +67 ± 2 kJ/mol   activation energy 316 ± 2 kJ/mol
  C=C/N=C/C(C)C.N   energy change +31 ± 2 kJ/mol   activation energy 320 ± 9 kJ/mol  (loss of ammonia)
  C#N.C=N.CC(C)C   energy change +96 ± 2 kJ/mol   activation energy 360 ± 2 kJ/mol

---

**CC1NC[SiH2]1.S=NCC#CS**
  CC1NC[SiH2][N+]1([S-])CC#CS   energy change -257 ± 9 kJ/mol   activation energy 3 ± 9 kJ/mol
  CC1[SiH2]CN1SNCC#CS   energy change -175 ± 9 kJ/mol   activation energy 41 ± 9 kJ/mol  (addition)

---

**O=C1CN=CN1**
  OC1=NC=NC1   energy change +47 ± 2 kJ/mol   activation energy 227 ± 2 kJ/mol  ([1,3] hydrogen shift)
  [O-]c1c[nH]c[nH+]1   energy change +69 ± 2 kJ/mol   activation energy 243 ± 2 kJ/mol  ([1,2] hydrogen shift)
  N=C/N=C\C=O   energy change +161 ± 2 kJ/mol   activation energy 253 ± 2 kJ/mol
  N/C=N\C=C=O   energy change +146 ± 2 kJ/mol   activation energy 317 ± 2 kJ/mol
  Oc1cnc[nH]1   energy change +38 ± 2 kJ/mol   activation energy 319 ± 2 kJ/mol  ([1,3] hydrogen shift)
  O=C1C=NC=N1.[H][H]   energy change +220 ± 2 kJ/mol   activation energy 391 ± 2 kJ/mol  (loss of hydrogen)
  C=N/C=N\C=O   energy change +147 ± 2 kJ/mol   activation energy 400 ± 9 kJ/mol

---

**CO/C(N)=N/CON**
  C=NC(=N)OC.NO   energy change +98 ± 2 kJ/mol   activation energy 130 ± 2 kJ/mol
  COC1(N)NCON1   energy change +15 ± 2 kJ/mol   activation energy 229 ± 2 kJ/mol

---

**CCC(S)(CO)C(=O)CO**
  CC[C@@]1(CO)S[C@@]1(O)CO   energy change +38 ± 3 kJ/mol   activation energy 168 ± 3 kJ/mol
  CC[C@@](S)(CO)[C@@]1(O)CO1   energy change +92 ± 3 kJ/mol   activation energy 249 ± 3 kJ/mol
  C=C.OC/C(O)=C(\S)CO   energy change +163 ± 3 kJ/mol   activation energy 270 ± 3 kJ/mol  (loss of ethylene)
  C=O.CCC(S)CO.[C-]#[O+]   energy change +113 ± 3 kJ/mol   activation energy 319 ± 3 kJ/mol
  CCC(S)(CO)/C(O)=C\O   energy change +66 ± 3 kJ/mol   activation energy 323 ± 3 kJ/mol  ([1,3] hydrogen shift)
  CCC(=S)C(=O)CO.CO   energy change +108 ± 3 kJ/mol   activation energy 339 ± 3 kJ/mol  (loss of methanol)